Computed reactions, easiest found (gas phase, electronic energies; products apart; from a machine-learned potential)

product, reaction energy, barrier (kcal/mol)

Reactions of C=C/C=C(/N)C=O
N=C1C=CCC1O	-7.8 ± 0.5	27.1 ± 0.5
N[C@@]12C=CC[C@@H]1O2	10.4 ± 0.5	42.9 ± 0.5
NC1(C=O)C=CC1	17.4 ± 0.5	54.6 ± 2.1
Reactions of C=C/C=C(\C=O)c1ccc(F)cc1
Fc1ccc(C2=COCC=C2)cc1	-1.9 ± 0.9	23.1 ± 0.9
C=C=C/C(=C\O)c1ccc(F)cc1	18.9 ± 0.9	41.4 ± 0.9
Reactions of C=C/C=C(\C=O)[Si](C)(C)C
C/C=C\C(=C=O)[Si](C)(C)C	-5.7 ± 0.7	30.3 ± 0.7
Reactions of C=C/C=C(\S)C(=O)C(=O)O
C/C=C\C(=S)C(=O)C(=O)O	5.0 ± 0.7	29.1 ± 0.7
O=C(O)C(=O)C(=S)C1CC1	10.2 ± 0.7	56.1 ± 2.1
C=C/C=C(\S)C(=O)O.[C-]#[O+]	-1.7 ± 0.7	61.6 ± 0.7
Reactions of C=C/C=C(\C(=O)B(O)O)C(F)F
O=C=C(/C=C\CB(O)O)C(F)F	2.1 ± 0.8	33.0 ± 0.8
O=C(B(O)O)C1(C(F)F)C=CC1	9.9 ± 0.8	40.7 ± 0.8
C=C=C/C(=C(\O)B(O)O)C(F)F	12.4 ± 0.8	44.9 ± 0.9
O=C1B(O)OCCC=C1C(F)F	-4.2 ± 0.8	62.5 ± 0.9
C=CCC1(C(F)F)OB(O)C1=O	20.2 ± 0.8	83.0 ± 0.9
Reactions of C=C/C=C(/C=O)C(=C)C
CC1=C(C=O)C=CCC1	-19.5 ± 0.4	30.8 ± 0.4
C=C1CCC=CC1C=O	-11.4 ± 0.4	85.3 ± 2.0